Loss of hydrogen fluoride, calculated barrier and reaction energy (gas phase, electronic energies; products apart; closed-shell steps only; from a machine-learned potential)

(barrier, reaction energy; kcal/mol)
CN/N=C(/CO)CF>>C=C(CO)/N=N/C.F  34 ± 1  9 ± 1
CC(O)(F)C1(C)CC1>>CC(=O)C1(C)CC1.F  37 ± 1  7 ± 1
CC[C@](C)(Cl)[C@H](F)NC>>CCC(C)(Cl)/C=N/C.F  39 ± 1  13 ± 1
C[C@H](ON)[C@@H](F)[C@@H](N)F>>CC(ON)/C(F)=C\N.F  51 ± 1  18 ± 1
CC/N=C1\BCNC1(N)F>>CC/N=C1\BCN=C1N.F  56 ± 1  4 ± 1
CO[C@]1(F)CN[SiH2][C@]1(C)F>>C=C1[SiH2]NCC1(F)OC.F  57 ± 1  12 ± 1
C=CC1=NSC(F)CO1>>C=CC1=NSC=CO1.F  61 ± 1  14 ± 1
CC#CC1(F)N=CCC1=O>>C=C=C=C1N=CCC1=O.F  63 ± 1  14 ± 1
CO[C@H](N)C[C@@H](C)F>>C=CCC(N)OC.F  64 ± 1  19 ± 1
C/C(C=O)=C(\F)CF>>C=C(F)C(C)=C=O.F  83 ± 2  8 ± 1